Lowest calculated barriers found (electronic energies, gas phase; products apart; closed-shell steps only)

reactant: C=C(C)[C@@H](O)[C@H](C)Br
product: Br.C=C(C)/C(O)=C/C
reaction energy: 14.8 ± 0.6 kcal/mol
barrier: 53.9 ± 0.6 kcal/mol

reactant: C=C(C)[C@@H](O)[C@H](C)Br
product: Br.C=CC(O)C(=C)C
reaction energy: 24.4 ± 0.6 kcal/mol
barrier: 55.9 ± 0.6 kcal/mol

reactant: C=C(C)[C@@H](O)[C@H](C)Br
product: C=C(C)/C=C(/C)Br.O
reaction energy: 12.7 ± 0.6 kcal/mol
barrier: 75.4 ± 0.6 kcal/mol


reactant: CC[C@@H]1C[C@H]1C(=N)CCl
product: CCC1C/C1=C(\N)CCl
reaction energy: 12.9 ± 0.6 kcal/mol
barrier: 71.1 ± 0.6 kcal/mol

reactant: CC[C@@H]1C[C@H]1C(=N)CCl
product: C/C=C/C(C)C(=N)CCl
reaction energy: -5.2 ± 0.6 kcal/mol
barrier: 83.1 ± 2.1 kcal/mol

reactant: CC[C@@H]1C[C@H]1C(=N)CCl
product: CC[C@@H]1C[C@H]1C#N.CCl
reaction energy: 7.7 ± 0.6 kcal/mol
barrier: 100.2 ± 0.7 kcal/mol